Computed reactions and their energies (gas phase, no zero-point energy; products apart; machine-learned potential, ±1.8 kJ/mol)

product, reaction energy (kJ/mol)

Reactions of COC(P)SC
CO.CSC=P	49
COC=P.CS	66
CSC.O=CP	24
COC.PC=S	100
COC(C)SP	-58